Calculated relative energies of isomers, eV (gas phase, electronic energies; best shapes found; machine-learned potential, ±0.02 eV)

| isomer | energy |
|---|---|
| CC/C=C/N=C(C)C | 0.00 |
| C=C(C)N/C=C/CC | 0.18 |
| C=C(C)/N=C\CCC | 0.18 |
| CCC1C=NC1(C)C | 0.31 |
| CC(C)/N=C/C1CC1 | 0.39 |
| CC/C=C/N1CC1C | 1.01 |

---

| isomer | energy |
|---|---|
| C=C1OCC1(N)Cl | 0.00 |
| N[C@]12CO[C@@]1(Cl)C2 | 0.80 |
| COC1(Cl)CC1=N | 0.97 |

---

| isomer | energy |
|---|---|
| CC1C=NC=C1C=O | 0.00 |
| CC1C=NCC1=C=O | 0.35 |
| [C-]#[N+]CC(=C=O)CC | 1.12 |
| CC1[C]NCC1=C=O | 1.78 |
| [CH]/N=C\C(C)C=C=O | 2.43 |
| C=C/C=N\CC#CO | 2.58 |

---

| isomer | energy |
|---|---|
| CCCNC(=O)C=O | 0.00 |
| O[C@H]1[C@@H]2CN[C@H]1OC2 | 0.84 |
| O=CC1NCCCO1 | 0.88 |
| O/C=C1/NCCCO1 | 1.16 |
| O=C/C=N\CCCO | 1.52 |
| C=NC(C=O)OCC | 1.63 |
| N=CCCO/C=C\O | 1.71 |
| O=C/C=[NH+]/CCC[O-] | 3.09 |